Lowest calculated barriers found (gas phase, no zero-point energy; products apart; closed-shell steps only; from a machine-learned potential)

CC(C)[C@H]1C=C[C@@H](OC(F)(F)F)C=C1
- CC(C)[C@@H]1[C@H]2C=C(OC(F)(F)F)C[C@H]21: ΔE +0.42 ± 0.04 eV, barrier 2.97 ± 0.04 eV
- CC(C)[C@@H]1[C@@H]2C=C(OC(F)(F)F)C[C@@H]21: ΔE +0.50 ± 0.04 eV, barrier 3.01 ± 0.04 eV
O=C=C=C=NC1OP1
- O=C=C=C=[N+]=CP[O-]: ΔE -0.27 ± 0.02 eV, barrier 1.49 ± 0.09 eV
- O=C=C=C/N=C\P=O: ΔE -0.14 ± 0.02 eV, barrier 1.69 ± 0.03 eV
- N#CC(=C=O)PC=O: ΔE -1.22 ± 0.02 eV, barrier 1.72 ± 0.03 eV
- O=C=C=C=NC(=O)P: ΔE -0.55 ± 0.02 eV, barrier 2.50 ± 0.09 eV
C#C[C@H]1C=C[C@@H](S)C=C1
- C1=CC2C=CC(=C1)CS2: ΔE -0.02 ± 0.03 eV, barrier 2.42 ± 0.09 eV
- C#C[C@@H]1C=C[C@@H]2S[C@@H]2C1: ΔE -0.02 ± 0.03 eV, barrier 2.50 ± 0.03 eV
- C#CC1=C[C@@H]2[C@H](S)[C@@H]2C1: ΔE +0.31 ± 0.03 eV, barrier 2.52 ± 0.03 eV
C1=C2COC1OCO2
- C=O.O=C1C=COC1: ΔE -2.40 ± 0.02 eV, barrier 0.15 ± 0.01 eV
- [CH-]1OC2CC(=[O+]1)CO2: ΔE -0.69 ± 0.02 eV, barrier 1.16 ± 0.09 eV